Lowest calculated barriers found (electronic energies, gas phase; products in contact; closed-shell steps only; from a machine-learned potential)

**C=C1OCC(=O)CC1=S**

| product | reaction energy (kcal/mol) | barrier (kcal/mol) |
|---|---|---|
| C=C1CC(=S)C(=O)CO1 | 7 ± 1 | 60 ± 1 |
| C=C1OCC(O)=CC1=S | 2 ± 1 | 65 ± 1 |
| C=C1COC(=C=S)CO1 | 36 ± 1 | 72 ± 1 |
| CC1=[O+]CC(=O)C=C1[S-] | 12 ± 2 | 73 ± 1 |
| C=C1OC=C(O)CC1=S | 11 ± 1 | 74 ± 1 |
| C#CC(=S)CC(=O)CO | 28 ± 1 | 79 ± 1 |

**CC(C)(C)[N+]#CCC(F)(F)F**

| product | reaction energy (kcal/mol) | barrier (kcal/mol) |
|---|---|---|
| CC(C)(C)[N+]#CC=C(F)F.F | 17 ± 1 | 67 ± 1 |
| CC(C)=[N+]=C(C)CC(F)(F)F | -11 ± 1 | 81 ± 1 |
| CC(C)=[N+](C)/C=C\C(F)(F)F | 0 ± 1 | 84 ± 2 |
| CC(C)(C)[N+]#CC(F)(F)CF | 28 ± 1 | 89 ± 1 |
| C=C=[N+](C(C)(C)C)C(F)(F)F | 29 ± 1 | 95 ± 1 |

**C/C=C1/N=C(O)C(C)(C)O1**

| product | reaction energy (kcal/mol) | barrier (kcal/mol) |
|---|---|---|
| C/C=C1/NC(=O)C(C)(C)O1 | -10 ± 1 | 44 ± 1 |
| C=C(C)/C(O)=N\C(O)=C\C | 19 ± 1 | 70 ± 1 |